Calculated reactions and barriers (gas phase, electronic energies; reactants and products apart; machine-learned potential, ±0.7 kcal/mol)

reactant: CO[C@H](F)[C@@:2](C)([NH:1]C)[OH:3]
product: COC(F)[C:2](C)=[O:3].C[NH2:1]
bonds: broken N1–C2, O3–H4; formed N1–H4
barrier: 37.4 kcal/mol
reaction energy: 14.6 kcal/mol

reactant: CO[C@H](F)[C@@:2](C)([NH:1]C)[OH:3]
product: COC(F)/[C:2](C)=[N:1]\C.[OH2:3]
bonds: broken N1–H4, C2–O3; formed O3–H4
barrier: 60.7 kcal/mol
reaction energy: 15.2 kcal/mol

reactant: CC1[C:3]2=[C:4]1CC2.SC(Cl)C(=[CH2:1])[NH2:2]
product: C[C@H]1[C@H:3]2CC[C@@:4]12[CH2:1]C([C@@H](S)Cl)=[NH:2]
bonds: broken N2–H5; formed C1–C4, H5–C3
barrier: -1.2 kcal/mol
reaction energy: -86.7 kcal/mol

reactant: C[N:1]([OH:2])[O:3]C(Cl)(Cl)C#CCl
product: C[N:1]=[O:2].ClC#CC(Cl)(Cl)[OH:3]
bonds: broken N1–O3, O2–H4; formed O3–H4
barrier: 39.5 kcal/mol
reaction energy: -5.4 kcal/mol

reactant: CN(O)O[C:1](Cl)(C#[C:3]Cl)[Cl:2]
product: CN(O)O[C:1](Cl)=C=[C:3](Cl)[Cl:2]
bonds: broken C1–Cl2; formed Cl2–C3
barrier: 43.2 kcal/mol
reaction energy: -4.8 kcal/mol

reactant: C[N:1]([OH:2])[O:3][C:4](Cl)(Cl)C#[C:5]Cl
product: C[N:1]=[O:3].Cl[C:4](Cl)=C=[C:5](Cl)[OH:2]
bonds: broken N1–O2, O3–C4; formed O2–C5
barrier: 49.5 kcal/mol
reaction energy: -11.8 kcal/mol